Lowest calculated barriers found (gas phase, electronic energies; products apart; closed-shell steps only; ±0.8 kcal/mol)

reaction, barrier, reaction energy (kcal/mol)
OC(F)/C=C/Cc1ccccc1>>F.O=C/C=C/Cc1ccccc1,41.0,+6.7
OC(F)/C=C/Cc1ccccc1>>C=CCc1ccccc1.O=CF,82.4,+9.3
OC(F)/C=C/Cc1ccccc1>>O[C@@H](F)[C@H]1[C@H]2C=C[C@@H]3C(=C2)C[C@H]13,82.9,+63.4
O=C(O)/C=C/C(O)[SiH3]>>O/C=C\C=C(\O)O[SiH3],40.9,-4.8
O=C(O)/C=C/C(O)[SiH3]>>O/C=C/C=C(/O)O[SiH3],45.2,-4.1
O=C(O)/C=C/C(O)[SiH3]>>O=C(O)CCC(=O)[SiH3],53.1,-10.2
O=C(O)/C=C/C(O)[SiH3]>>O=C(O)/C=C/C[SiH2]O,56.6,-46.9
O=C(O)/C=C/C(O)[SiH3]>>OC(O)=C=CC(O)[SiH3],73.4,+43.9
O=C(O)/C=C/C(O)C(F)(F)F>>C=CC(O)C(F)(F)F.O=C=O,73.5,-3.2
O=C(O)/C=C/C(O)C(F)(F)F>>O=C1O[C@@H]1C[C@H](O)C(F)(F)F,74.8,+27.5
O=C(O)/C=C/C(O)C(F)(F)F>>F.O=C(O)/C=C/C(O)=C(F)F,76.7,+26.1
O=C(O)/C=C/C(O)C(F)(F)F>>OC(O)=C=CC(O)C(F)(F)F,76.9,+42.8
O=C(O)/C=C/C(O)C(F)(F)F>>OC(O)=C/C=C(/O)C(F)(F)F,79.1,+22.4